Calculated reactions (gas phase, no zero-point energy; ±2 kJ/mol)

product, barrier (kJ/mol)

Start: CNC(N)(O)CF
CN.NC(=O)CF	151
CNC(=O)CF.N	166
C/N=C(\N)CF.O	172
CNC(=N)CF.O	186
C/N=C(/N)CF.O	210
CNC(N)(F)CO	219
C/N=C(/O)CF.N	222